Calculated reactions (electronic energies, gas phase; relative to separate molecules; machine-learned potential)

reactant: NOC1C[S:4]N1.N[N:1]1C(=[C:3]=O)[NH:2]1
product: NOC1C[S:4]2(=[NH+]1)=[C:3]([O-])/C(=[N:1]\N)[NH:2]2
bonds: broken N1–N2; formed N2–S4, C3–S4
barrier: 2.1 ± 0.8 kcal/mol

reactant: C[C@@H]1SS[SiH2:1][C@]1(C)[C:2]#[C:3]F
product: C[C@@H]1SS[Si@H:1]2[C@]1(C)/[C:2]2=[CH:3]/F
bonds: broken Si1–H4; formed Si1–C2, C3–H4
barrier: 44.6 ± 0.8 kcal/mol

reactant: C[C@:3]1(C#[C:4]F)[SiH2]SS[C@H:2]1[CH3:1]
product: C[C:3](=C=[CH:4]F)[SiH2]SS[CH:2]=[CH2:1]
bonds: broken C1–H5, C2–C3; formed C4–H5
barrier: 49.4 ± 0.7 kcal/mol

reactant: C[C@@H:1]1[S:2][S:3][SiH2][C@:4]1(C)C#[C:5]F
product: C[C:4]1=C=[C:5](F)[S:3][SiH2]1.C[CH:1]=[S:2]
bonds: broken C1–C4, S2–S3; formed S3–C5
barrier: 53.8 ± 0.7 kcal/mol

reactant: C[C@]1(C#CF)[SiH2][S:3][S:2][C@H:1]1C
product: CC(C#CF)([SiH2][SH:3])[C:1](C)=[S:2]
bonds: broken C1–H4, S2–S3; formed S3–H4
barrier: 65.2 ± 2.1 kcal/mol

reactant: C[C@@H]1SS[SiH2:1][C@@:2]1(C#CF)[CH3:3]
product: CC(SS[SiH3:1])[C:2](C#CF)=[CH2:3]
bonds: broken Si1–C2, C3–H4; formed Si1–H4
barrier: 74.8 ± 0.7 kcal/mol